[1,3] hydrogen shift, calculated barrier and reaction energy (gas phase, electronic energies; closed-shell steps only)

(barrier, reaction energy; eV)
- NC1SCNC1=S → NC1SCN=C1S: 1.71 ± 0.02, 0.24 ± 0.02
- CC/C=C(\O)SCCC → CCCSC(=O)CCC: 2.37 ± 0.03, -0.84 ± 0.03
- NC/C=N/N → N/C=C/NN: 2.81 ± 0.02, 0.36 ± 0.02
- N/N=C/c1ccccc1 → N=NCc1ccccc1: 3.02 ± 0.03, 0.39 ± 0.03
- N/N=C/O → N=NCO: 3.19 ± 0.01, 0.37 ± 0.01
- O=C1CCC=C1OCl → OC1=CCC=C1OCl: 3.33 ± 0.03, 0.50 ± 0.02